Calculated reaction path (gas phase, electronic energies; ±0.6 kcal/mol)

C=C=C1C=CSCC1=O → C=C=C1C=CSC=C1O ([1,3] hydrogen shift)

15
reactant, positions in Å
C -0.060 0.812 2.892
C -0.028 0.498 1.630
C -0.008 0.160 0.353
C 0.242 1.141 -0.702
C -0.001 0.916 -2.003
S -0.527 -0.612 -2.661
C 0.170 -1.684 -1.385
C -0.263 -1.276 0.005
O -0.741 -2.071 0.780
H 0.831 0.763 3.504
H -0.986 1.122 3.360
H 0.581 2.120 -0.394
H 0.121 1.701 -2.734
H -0.162 -2.699 -1.579
H 1.258 -1.626 -1.450

15
transition state, 64.6 kcal/mol above the reactant
C -0.105 0.763 2.864
C -0.047 0.503 1.591
C 0.019 0.231 0.294
C 0.194 1.243 -0.749
C 0.097 0.995 -2.067
S -0.171 -0.534 -2.848
C 0.084 -1.635 -1.476
C -0.087 -1.148 -0.143
O -0.356 -2.141 0.617
H 0.781 0.719 3.485
H -1.044 1.021 3.337
H 0.348 2.261 -0.422
H 0.156 1.816 -2.768
H -0.471 -2.657 -0.553
H 1.030 -2.170 -1.548

15
product, +5.8 kcal/mol relative to the reactant
C -0.144 0.738 2.793
C -0.050 0.460 1.522
C 0.030 0.216 0.223
C 0.137 1.299 -0.748
C 0.190 1.138 -2.078
S 0.146 -0.371 -2.926
C 0.065 -1.481 -1.589
C 0.018 -1.155 -0.286
O -0.045 -2.092 0.701
H 0.735 0.821 3.419
H -1.109 0.883 3.263
H 0.176 2.303 -0.350
H 0.270 1.993 -2.735
H -0.043 -2.966 0.301
H 0.051 -2.520 -1.893

Bond lengths, start to saddle to product (Å; atoms in order): C7-H14 1.09, 1.48, 2.41; O9-H14 2.51, 1.28, 0.96


Cl[C@]12CO[C@H](C1)C2 → C=C1C=COC1.Cl (loss of hydrogen chloride)

14
reactant, positions in Å
Cl -1.786 1.879 -0.126
C -0.596 0.596 -0.014
C -1.085 -0.707 0.607
O 0.129 -1.479 0.524
C 1.025 -0.535 -0.088
C 0.183 0.063 -1.233
C 0.761 0.766 0.697
H -1.878 -1.177 0.028
H -1.394 -0.589 1.644
H 2.004 -0.976 -0.221
H 0.695 0.856 -1.770
H -0.326 -0.629 -1.899
H 1.319 1.617 0.318
H 0.776 0.708 1.782

14
transition state, 54.8 kcal/mol above the reactant
Cl -2.274 1.419 -0.484
C -0.298 0.540 0.143
C -0.891 -0.735 0.692
O 0.221 -1.695 0.382
C 0.960 -1.105 -0.491
C 0.344 0.067 -1.137
C 0.502 1.326 0.941
H -1.764 -1.077 0.149
H -1.023 -0.772 1.767
H 1.903 -1.588 -0.715
H 1.060 0.759 -1.567
H -0.407 -0.224 -1.881
H 1.282 1.924 0.492
H 0.212 1.556 1.957

14
product, -3.1 kcal/mol relative to the reactant
Cl -2.163 0.192 -2.300
C 0.232 0.537 0.487
C -0.457 -0.644 1.134
O -0.022 -1.809 0.395
C 0.800 -1.369 -0.585
C 0.993 -0.039 -0.614
C 0.129 1.818 0.858
H -1.541 -0.589 1.057
H -0.171 -0.781 2.175
H 1.199 -2.139 -1.224
H 1.624 0.493 -1.303
H -0.969 0.019 -1.858
H 0.651 2.596 0.323
H -0.481 2.109 1.702

Bond lengths, start to saddle to product (Å; atoms in order): Cl1-C2 1.75, 2.25, 3.69; C5-C7 1.54, 2.86, 3.56; C6-H12 1.09, 1.10, 2.32; Cl1-H12 3.40, 2.85, 1.28


CN/C(=C(\C)N)N(C)O → C/N=C(\NC)C(C)=N.O (loss of water)

22
reactant, positions in Å
C -0.671 -1.157 -1.920
N 0.346 -0.977 -0.886
C -0.012 -0.089 0.172
C -0.102 1.249 0.096
C 0.201 2.043 -1.132
N -0.387 2.012 1.234
N -0.258 -0.705 1.443
C 0.987 -1.051 2.122
O -0.974 -1.918 1.228
H -1.593 -1.485 -1.445
H -0.889 -0.245 -2.482
H -0.345 -1.928 -2.616
H 1.242 -0.748 -1.290
H 0.982 2.774 -0.918
H 0.530 1.414 -1.952
H -0.684 2.593 -1.458
H -0.819 1.451 1.956
H -0.918 2.845 1.031
H 1.605 -1.728 1.521
H 0.744 -1.531 3.067
H 1.536 -0.130 2.313
H -0.458 -2.362 0.533

22
transition state, 23.0 kcal/mol above the reactant
C 0.000 -0.966 -1.958
N 0.858 -0.750 -0.810
C 0.444 0.069 0.261
C -0.255 1.284 0.060
C -0.175 2.107 -1.182
N -1.059 1.646 1.044
N 0.500 -0.302 1.537
C 1.124 -1.573 1.837
O -1.361 -0.719 2.192
H -0.992 -1.252 -1.609
H -0.110 -0.105 -2.626
H 0.395 -1.794 -2.544
H 1.841 -0.721 -1.018
H -0.139 3.164 -0.917
H 0.715 1.861 -1.753
H -1.049 1.952 -1.815
H -1.299 0.867 1.719
H -1.609 2.482 0.960
H 0.845 -2.366 1.142
H 0.850 -1.844 2.851
H 2.208 -1.440 1.783
H -1.667 -1.271 1.461

22
product, -41.2 kcal/mol relative to the reactant
C -0.200 -1.363 -1.652
N 0.576 -1.018 -0.476
C 0.553 0.168 0.195
C -0.396 1.241 -0.248
C 0.166 2.621 -0.378
N -1.620 0.915 -0.400
N 1.241 0.461 1.238
C 2.071 -0.597 1.777
O -2.460 -1.645 0.711
H -1.208 -1.694 -1.406
H -0.263 -0.511 -2.321
H 0.320 -2.164 -2.173
H 0.959 -1.793 0.035
H 0.763 2.843 0.503
H 0.830 2.669 -1.243
H -0.630 3.354 -0.498
H -2.274 -0.762 0.353
H -2.189 1.731 -0.619
H 1.474 -1.460 2.095
H 2.611 -0.227 2.644
H 2.803 -0.947 1.039
H -3.066 -1.496 1.436

Changing bonds at start, saddle and product (Å; atoms numbered as listed): N6-H17 1.01, 1.06, 1.95; N7-O9 1.43, 2.02, 4.29; O9-H17 3.45, 1.66, 0.97